Hydrogen shift, calculated barrier (gas phase, no zero-point energy; closed-shell steps only; machine-learned potential, ±2 kJ/mol)

barrier in kJ/mol
CN1C[C@@H]2[SiH2][C@@]21C=O → C[NH+]1CC2[SiH-]C21C=O: 173
CC1=NN(C)[SiH2]C1=N → CC1N=[N+](C)[SiH-]C1=N: 214
C[C@@H]1SC=C[SiH2][C@H](C)C1=O → CC1=C([O-])C(C)[SiH2]CC=[S+]1: 227
C=NB1OCSN=C1Cl → C=N[BH-]1OC=[S+]N=C1Cl: 256
O=C1CCN2C[C@@]1(Br)[C@@]21[BH2-][NH2+]1 → O=C1CC[NH+]2CC1(Br)C21[BH2-]N1: 274
C=CC(=C)SC1=COC(F)P1 → C=CC(=C)SC1=C[OH+]C(F)[P-]1: 277
CC1CN=C(C=S)CO1 → CC1C=N/C(=C/[S-])C[OH+]1: 296
C=C1NCC/C1=N/N → C=C1[NH2+]CC=C1[N-]N: 318
S=CC1=NOCO1 → [S-]/C=C1/NOC=[O+]1: 322
CC1CCC(=O)N1C → CC1CC=C([O-])[NH+]1C: 343
CC1CN(C)C1=S → CC1=C([S-])[NH+](C)C1: 350